Loss of hydrogen bromide, calculated reaction energy and barrier (gas phase, electronic energies; products apart; closed-shell steps only; machine-learned potential, ±0.6 kcal/mol)

reaction energy, barrier in kcal/mol
- COCC1(Br)CO1 → Br.CO/C=C1\CO1: 30, 52
- CC[C@@H](C)[C@@H](C)[C@H](C)C(Br)Br → Br.CC[C@@H](C)[C@@H](C)/C(C)=C/Br: 17, 56
- C[C@@H]1OCOC[C@@]1(C)Br → Br.CC1=C(C)OCOC1: 19, 57
- C=C(Br)C(C)CCC → Br.C=C=C(C)CCC: 31, 66
- C[C@@H]1OCOC[C@@]1(C)Br → Br.C=C1COCOC1C: 26, 58
- CCCCC(C)(Br)OF → Br.C=C(CCCC)OF: 22, 42
- C/C=C/C[C@@H](CCC)[C@@H](S)Br → Br.C/C=C/CC(C=S)CCC: 17, 35
- C=C(Br)C(C)CCC → Br.C#CC(C)CCC: 33, 64
- CCCC(Br)SC → Br.CC/C=C/SC: 21, 38
- OC[C@@](F)(S)[C@@H](Cl)Br → Br.OCC(Cl)C(F)=S: 10, 60